Computed reactions and their energies (gas phase, electronic energies; relative to separate molecules; products apart, ions in contact; closed-shell steps only)

reaction, reaction energy (kcal/mol)
CSN[SiH3].ClC1=NS1 >> CS(=S)N[SiH3].N#CCl  -27.5 ± 0.6
CSN[SiH3].ClC1=NS1 >> CSN([SiH3])SC(=N)Cl  -45.5 ± 0.6
CSN[SiH3].ClC1=NS1 >> CSN[SiH2]/N=C(\S)Cl  -75.7 ± 0.6
CSN[SiH3].ClC1=NS1 >> CSN[SiH2]N1SC1Cl  -51.5 ± 0.6
CSN[SiH3].ClC1=NS1 >> CSN([SiH3])/C(Cl)=N\S  -39.3 ± 0.6
Clc1cc[nH]c1 >> ClC1=CCN=C1  +13.8 ± 0.4
Clc1cc[nH]c1 >> ClC1=CC=NC1  +13.3 ± 0.4
C=CCc1c[nH]c(=O)nc1N >> C=CCc1cnc(O)nc1N  -1.2 ± 0.8
C=CCc1c[nH]c(=O)nc1N >> C=CCc1c[nH]c(=O)[nH]c1=N  +1.0 ± 0.8
C=CCc1c[nH]c(=O)nc1N >> CC1Cc2c[nH]c(=O)nc2N1  -12.0 ± 0.8
C=CCc1c[nH]c(=O)nc1N >> O=c1nc2c(c[nH]1)CCCN2  -14.8 ± 0.8
C=CCc1c[nH]c(=O)nc1N >> C=C/C=C1/CNC(=O)N=C1N  +14.7 ± 0.8
CC(N)(CCC#N)N[SiH3] >> C/C(CCC#N)=N/[SiH3].N  +16.8 ± 0.6
CC(N)(CCC#N)N[SiH3] >> C=C(N)CCC#N.N[SiH3]  +16.1 ± 0.6
CC(N)(CCC#N)N[SiH3] >> CC1(N[SiH3])CCC(=N)N1  -5.8 ± 0.6
CC(N)(CCC#N)N[SiH3] >> CC(=N)N[SiH3].CCC#N  +5.0 ± 0.6
CC(N)(CCC#N)N[SiH3] >> CC(N)(CC=C=N)N[SiH3]  +25.8 ± 0.6
O=C1CC(S)O1.O[C@@]12N[C@@H]1N2 >> O=C(C[C@H](O)S)N1[C@H]2N[C@]21O  -19.8 ± 0.8
O=C1NC1CSCCCl >> N=C([O-])C1C[S+]1CCCl  +14.2 ± 0.6
O=C1NC1CSCCCl >> N=CCSCCCl.[C-]#[O+]  -15.8 ± 0.6
O=C1NC1CSCCCl >> C=CN=C=O.SCCCl  -13.5 ± 0.6
O=C1NC1CSCCCl >> N=C(O)/C=C/SCCCl  -26.2 ± 0.6
O=C1NC1CSCCCl >> O=C=NCCSCCCl  -33.9 ± 0.6
O=C1NC1CSCCCl >> O=C/N=C\CSCCCl  -16.0 ± 0.6
O=C1NC1CSCCCl >> O=C/N=C/CSCCCl  -16.3 ± 0.6
O=C1NC1CSCCCl >> OC1=NC1CSCCCl  +8.1 ± 0.6
CC#C[C@H]1B[C@@H](CF)O1 >> CC#C[C@H]1[BH2-][C@H](F)C=[O+]1  +5.7 ± 0.6
CC#C[C@H]1B[C@@H](CF)O1 >> C=C1BC(C#CC)O1.F  +3.8 ± 0.6
CC#C[C@H]1B[C@@H](CF)O1 >> CC#CC(O)B/C=C/F  -22.3 ± 0.6
CC(F)=C=C(C)S >> CC(=S)/C=C(/C)F  -21.1 ± 0.5
CC(F)=C=C(C)S >> CC(=S)/C=C(\C)F  -19.3 ± 0.5
CC(F)=C=C(C)S >> CC#CC(C)=S.F  +6.6 ± 0.5
CC(F)=C=C(C)S >> C=C(F)C#CC.S  +19.9 ± 0.5
CC(F)=C=C(C)S >> C=C=C=C(C)S.F  +19.3 ± 0.5
CC(F)=C=C(C)S >> C.CC(=S)C#CF  +36.7 ± 0.5
C=C([C@@H](N)CSN)[C@H](N)ON >> C=C(C=N)C(N)CSN.NO  +12.0 ± 0.8
C=C([C@@H](N)CSN)[C@H](N)ON >> C[C@]1([C@@H](N)CSN)N[C@@H]1ON  +9.8 ± 0.8
COCC1(C)C=NC=C=N1 >> C#C/N=C(\C)COC.C#N  -1.2 ± 0.7
OCC1C=CC=[O+]1 >> C=C1C=CC=[O+]1.O  +0.8 ± 0.3
OCC1C=CC=[O+]1 >> [OH+]=CC1CC=CO1  +15.8 ± 0.4
OCC1C=CC=[O+]1 >> [OH+]=CC1C=CCO1  +15.2 ± 0.3
C[Si](C)(C)c1c[nH]c(=O)nc1N >> C[Si](C)(C)c1c[nH]c(=O)[nH]c1=N  0.0 ± 0.8
C[Si](C)(C)c1c[nH]c(=O)nc1N >> C[Si](C)(C)C1C=[NH+]C([O-])=NC1=N  +35.8 ± 0.8
C[Si](C)(C)c1c[nH]c(=O)nc1N >> C[Si](C)(C)c1cnc(=O)[nH]c1N  +7.5 ± 0.8
C[Si](C)(C)c1c[nH]c(=O)nc1N >> C[Si](C)(C)C1=[C-][NH2+]C(=O)N=C1N  +72.2 ± 0.8